Lowest calculated barriers found (gas phase, electronic energies; reactants and products apart; closed-shell steps only)

Reactant: C=CC(=C)C.CN(C)CC#N
Product: C=CC(=C)CC(=N)CN(C)C
Reaction energy: -26 ± 3 kJ/mol
Barrier: 158 ± 3 kJ/mol

Reactant: C=CC(=C)C.CN(C)CC#N
Product: C=C(C)CCN=C=CN(C)C
Reaction energy: +50 ± 3 kJ/mol
Barrier: 200 ± 3 kJ/mol

Reactant: C=CC(=C)C.CC(=O)CC#N
Product: C=CC(=C)CC(C)(O)CC#N
Reaction energy: -56 ± 3 kJ/mol
Barrier: 127 ± 3 kJ/mol

Reactant: C=CC(=C)C.CC(=O)CC#N
Product: C=C(C)C(C)N=C=CC(C)=O
Reaction energy: +1 ± 3 kJ/mol
Barrier: 153 ± 3 kJ/mol

Reactant: C=CC(=C)C.CC(=O)CC#N
Product: C=C(CC#N)OC(C)C(=C)C
Reaction energy: -18 ± 3 kJ/mol
Barrier: 163 ± 3 kJ/mol

Reactant: C=CC(=C)C.CC(=O)CC#N
Product: C=CC(=C)C/N=C/CC(C)=O
Reaction energy: +5 ± 3 kJ/mol
Barrier: 200 ± 3 kJ/mol

Reactant: C=CC(=C)C.CC(=O)CC#N
Product: C=C(C)CCC(C#N)C(C)=O
Reaction energy: -87 ± 3 kJ/mol
Barrier: 279 ± 3 kJ/mol

Reactant: CS.N#CCOc1ccccc1
Product: CSC(=N)COc1ccccc1
Reaction energy: -61 ± 4 kJ/mol
Barrier: 211 ± 4 kJ/mol

Reactant: CS.N#CCOc1ccccc1
Product: CSC1(OCC#N)C=CC=CC1
Reaction energy: +46 ± 4 kJ/mol
Barrier: 227 ± 4 kJ/mol

Reactant: CS.N#CCO
Product: CSC(=N)CO
Reaction energy: -59 ± 2 kJ/mol
Barrier: 195 ± 2 kJ/mol

Reactant: CS.N#CCO
Product: CSN[C]CO
Reaction energy: +160 ± 2 kJ/mol
Barrier: 227 ± 2 kJ/mol

Reactant: CS.N#CCO
Product: C[SH+]C(=N)C[O-]
Reaction energy: +262 ± 2 kJ/mol
Barrier: 277 ± 2 kJ/mol

Reactant: CS.N#CCCl
Product: CSC(=N)CCl
Reaction energy: -65 ± 2 kJ/mol
Barrier: 203 ± 2 kJ/mol

Reactant: CS.N#CCCl
Product: CSN[C]CCl
Reaction energy: +134 ± 2 kJ/mol
Barrier: 257 ± 2 kJ/mol

Reactant: CS.N#CCCl
Product: C/N=C(\S)CCl
Reaction energy: -41 ± 2 kJ/mol
Barrier: 349 ± 2 kJ/mol

Reactant: CS.N#CCCl
Product: N=C(CS)CCl
Reaction energy: -54 ± 2 kJ/mol
Barrier: 366 ± 2 kJ/mol

Reactant: CS.N#CCc1ccc(C#N)cc1
Product: CSC(=N)Cc1ccc(C#N)cc1
Reaction energy: -51 ± 4 kJ/mol
Barrier: 205 ± 4 kJ/mol

Reactant: CC(=O)NCC#N.CS
Product: CSC(=N)CNC(C)=O
Reaction energy: -56 ± 3 kJ/mol
Barrier: 195 ± 3 kJ/mol

Reactant: CC(=O)NCC#N.CS
Product: CSN[C]CNC(C)=O
Reaction energy: +159 ± 3 kJ/mol
Barrier: 256 ± 3 kJ/mol

Reactant: CC(=O)NCC#N.CS
Product: CC(=O)NCC(=N)CS
Reaction energy: -49 ± 3 kJ/mol
Barrier: 312 ± 9 kJ/mol

Reactant: CC(=O)NCC#N.CS
Product: C#N.CSCNC(C)=O
Reaction energy: +9 ± 3 kJ/mol
Barrier: 323 ± 9 kJ/mol

Reactant: CS.N#CCCF
Product: CSC(=N)CCF
Reaction energy: -44 ± 2 kJ/mol
Barrier: 210 ± 2 kJ/mol

Reactant: CS.N#CCc1ccc(N)cc1
Product: CSN[C]Cc1ccc(N)cc1
Reaction energy: +179 ± 4 kJ/mol
Barrier: 258 ± 4 kJ/mol

Reactant: CC#N.CO
Product: COC(C)=N
Reaction energy: -51 ± 2 kJ/mol
Barrier: 219 ± 2 kJ/mol

Reactant: CC#N.CO
Product: C/N=C(/C)O
Reaction energy: -57 ± 1 kJ/mol
Barrier: 346 ± 2 kJ/mol

Reactant: CCCC#N.CO
Product: CCCC(=N)OC
Reaction energy: -50 ± 2 kJ/mol
Barrier: 217 ± 2 kJ/mol

Reactant: CCCC#N.CO
Product: CCC[C]NOC
Reaction energy: +292 ± 2 kJ/mol
Barrier: 331 ± 2 kJ/mol

Reactant: CCCC#N.CO
Product: CCC/C(O)=N/C
Reaction energy: -55 ± 2 kJ/mol
Barrier: 342 ± 2 kJ/mol

Reactant: CC(=O)NCC#N.CO
Product: COC(=N)CNC(C)=O
Reaction energy: -69 ± 3 kJ/mol
Barrier: 208 ± 3 kJ/mol

Reactant: CC(=O)NCC#N.CO
Product: C/N=C(\O)CNC(C)=O
Reaction energy: -96 ± 3 kJ/mol
Barrier: 299 ± 3 kJ/mol